Computed reactions and their energies (electronic energies, gas phase; reactants and products apart)

reaction, reaction energy (kJ/mol)
COOC[SiH3]>>C=O.CO[SiH3]  -284 ± 1
BC.COOC[SiH3]>>C.C=O.COB[SiH3]  -330 ± 2
CC1(Cl)OCC2=C1N(O)CC2>>Cc1occ2c1N(O)CC2.Cl  +27 ± 3
CC1(Cl)OCC2=C1N(O)CC2>>C=C1OCC2=C1N(O)CC2.Cl  +76 ± 3
CC1(Cl)OCC2=C1N(O)CC2>>CC1(Cl)OCC2=CCN=C21.O  -119 ± 3
CC1(Cl)OCC2=C1N(O)CC2>>CC1(Cl)OCC2=C1N=CC2.O  -107 ± 3
CC1(Cl)OCC2=C1N(O)CC2>>C[C@@]1(Cl)OC[C@@H]2CCN3O[C@@]231  +2 ± 3